Computed reactant, transition state and product (gas phase, no zero-point energy; ±0.03 eV)

CON(C(=O)F)C(=O)Cl → C=O.O=C(F)/N=C(/O)Cl (loss of formaldehyde)

12
reactant, positions in Å
C -0.54 -0.93 -1.52
O -0.78 -0.57 -0.15
N 0.19 0.36 0.24
C -0.25 1.63 0.57
O 0.35 2.39 1.26
F -1.37 1.92 -0.06
C 1.12 -0.28 1.14
O 2.16 -0.72 0.77
Cl 0.53 -0.45 2.76
H -1.29 -1.68 -1.74
H -0.68 -0.06 -2.16
H 0.46 -1.34 -1.64

12
transition state, 1.87 eV above the reactant
C -0.42 -1.09 -1.49
O -0.96 -0.06 -0.88
N 0.31 0.90 0.18
C -0.41 1.82 0.94
O 0.01 2.40 1.88
F -1.58 2.08 0.39
C 0.95 -0.12 0.74
O 1.61 -0.89 0.01
Cl 0.72 -0.55 2.41
H -0.85 -2.06 -1.20
H -0.17 -0.95 -2.54
H 0.69 -1.22 -0.97

12
product, -1.50 eV relative to the reactant
C -0.18 -0.40 -2.48
O 0.79 -1.02 -2.11
N -0.21 0.36 0.66
C -0.90 1.30 1.40
O -0.50 2.10 2.17
F -2.19 1.27 1.03
C 0.69 -0.37 1.19
O 1.44 -1.18 0.49
Cl 1.04 -0.47 2.87
H -0.82 0.13 -1.76
H -0.45 -0.36 -3.54
H 1.19 -1.10 -0.46

Bond lengths, start to saddle to product (Å; atoms in order): C1–H12 1.09, 1.24, 2.54; O2–N3 1.40, 1.91, 3.25; O8–H12 3.02, 1.38, 0.99